C[Si](C)(C)[SiH2]Cl with 12 partners: lowest computed barriers found (gas phase, electronic energies; reactants and products apart; ±0.6 kcal/mol)

- hydroxyborane → [BH3-][OH+][SiH](Cl)[Si](C)(C)C (barrier 15 kcal/mol, reaction energy -4 kcal/mol)
- dimethylborane → CB(C)[SiH](Cl)[Si](C)(C)C.[H][H] (barrier 15 kcal/mol, reaction energy +6 kcal/mol)
- diazomethane → C=NN([SiH2]Cl)[Si](C)(C)C (barrier 20 kcal/mol, reaction energy -56 kcal/mol)
- hydrogen fluoride → C[Si](C)(C)[SiH2]F.Cl (barrier 26 kcal/mol, reaction energy -6 kcal/mol)
- water → C[Si](C)(C)[SiH2]O.Cl (barrier 27 kcal/mol, reaction energy +5 kcal/mol)
- hydrogen chloride → C[SiH](C)C.Cl[SiH2]Cl (barrier 29 kcal/mol, reaction energy -23 kcal/mol)
- 2-methoxybutadiene → C/C=C(\C[SiH](Cl)[Si](C)(C)C)OC (barrier 29 kcal/mol, reaction energy -32 kcal/mol)
- 1-methoxybutadiene → COC/C=C\C[SiH](Cl)[Si](C)(C)C (barrier 33 kcal/mol, reaction energy -25 kcal/mol)
- hydrogen cyanide → C[Si](C)(C)[SiH2]/N=C\Cl (barrier 35 kcal/mol, reaction energy +7 kcal/mol)
- hydrogen sulfide → C[SiH](C)C.S[SiH2]Cl (barrier 39 kcal/mol, reaction energy -15 kcal/mol)
- hydrazine → C[SiH](C)C.NN[SiH2]Cl (barrier 39 kcal/mol, reaction energy -15 kcal/mol)
- 1,3-butadiene → C[Si](C)(C)C/C=C\C[SiH2]Cl (barrier 45 kcal/mol, reaction energy -33 kcal/mol)